Calculated reaction energies (electronic energies, gas phase; reactants and products apart; closed-shell steps only)

**C1=C2CC2SCC1**

| product | reaction energy (kcal/mol) | kind |
|---|---|---|
| C=CC1=CC1.C=S | 50.2 ± 0.5 | retro-[4+2] cycloaddition |
| C1=CCCSC=C1 | -26.8 ± 0.5 |  |
| S=CCCC1=CC1 | 24.7 ± 0.5 |  |

**CC1(C)CCC12SS2**

| product | reaction energy (kcal/mol) | kind |
|---|---|---|
| CC1(C)CCC1=S=S | 7.3 ± 0.6 | ring opening |
| CC1(C)CCSC1=S | -24.9 ± 0.6 |  |
| CC1(C)CC=C1SS | 6.2 ± 0.6 |  |

**NO/C(CC(=O)S)=C(/N)C=O**

| product | reaction energy (kcal/mol) | kind |
|---|---|---|
| NO/C(CC(O)=S)=C(/N)C=O | 4.6 ± 0.8 | [1,3] hydrogen shift |
| C=C(ON)C(N)C=O.O=C=S | 2.8 ± 0.8 |  |

**CCC1=CP(C)NC1CC**

| product | reaction energy (kcal/mol) | kind |
|---|---|---|
| C.CCc1cp[nH]c1CC | -5.9 ± 0.7 | loss of methane |
| CC/C=C(\C=P(C)=N)CC | 30.5 ± 0.7 | ring opening |
| C.CCC1=CP=NC1CC | 17.4 ± 0.7 | loss of methane |
| CCC1=CP(C)[NH2+][C-]1CC | 44.3 ± 0.7 | [1,2] hydrogen shift |
| CC.CCc1cnp(C)c1 | 13.0 ± 0.7 | loss of ethane |

**CCC(C)([SiH3])CCNO**

| product | reaction energy (kcal/mol) | kind |
|---|---|---|
| CCC(C)CCN(O)[SiH3] | -11.2 ± 0.6 |  |
| CCC(C)([SiH3])CC=N.O | -25.4 ± 0.6 | loss of water |
| CCC1(C)CCN[SiH2]1.O | -56.6 ± 0.6 | loss of water |
| C=CC(C)([SiH3])CC.NO | 19.1 ± 0.6 |  |

**N/C=C([SiH3])/C=C\C(Cl)CO**

| product | reaction energy (kcal/mol) | kind |
|---|---|---|
| NC/C([SiH3])=C\C=C(\Cl)CO | 8.4 ± 0.7 | [1,5] hydrogen shift |
| N[C@H]1OC[C@H](Cl)C=C[C@@H]1[SiH3] | -4.7 ± 0.7 |  |
| N[C@H]1OC[C@@H](Cl)C=C[C@@H]1[SiH3] | -4.0 ± 0.7 |  |
| N=C[C@H]([SiH3])/C=C\[C@@H](Cl)CO | 4.0 ± 0.7 | [1,3] hydrogen shift |
| C=C(Cl)/C=C\C([SiH3])=C\N.O | 13.9 ± 0.7 | loss of water |
| N[C@H]1C[C@@H](Cl)[C@H](O)C=C1[SiH3] | -16.0 ± 0.7 |  |

**CC1=CC2=NC[C@H]1[C@H]2C(O)=S**

| product | reaction energy (kcal/mol) | kind |
|---|---|---|
| C=NC1=CC(C)=CC1C(O)=S | -60.5 ± 0.8 | ring opening |
| CC1=CCN2/C(=C\C(O)=S)C12 | -41.3 ± 0.8 | [3,3] sigmatropic shift |
| CC1=CC2=[N+]=C[C@H]1[C@H]2[C@@H](O)[S-] | 20.5 ± 2.2 | [1,4] hydrogen shift |
| C[C@H]1C=C2N=C[C@H]1[C@H]2C(O)=S | 1.0 ± 0.8 | [1,5] hydrogen shift |

**C/C=C/C([SiH3])=C=O**

| product | reaction energy (kcal/mol) | kind |
|---|---|---|
| CC/C=C(\[SiH2-])C#[O+] | 43.3 ± 2.1 | [1,4] hydrogen shift |
| C=CC1C(O)=C1[SiH3] | 43.5 ± 0.5 |  |
| C=C/C=C(/[SiH3])C=O | 6.4 ± 0.5 | [1,5] hydrogen shift |

**C/C=C(/C)C(O)C=O**

| product | reaction energy (kcal/mol) | kind |
|---|---|---|
| CC1=C(O)COC1C | -2.8 ± 0.3 |  |
| C=C1[C@H](C)[C@@H](O)[C@@H]1O | 14.8 ± 0.3 |  |
| CCC(C)(C=O)C=O | -6.7 ± 0.3 |  |
| C=C/C(C)=C/C=O.O | 8.7 ± 0.3 | loss of water |
| CC[C@]1(C)O[C@@H]1C=O | 9.6 ± 0.3 |  |
| C=C1[C@@H](C)OC[C@H]1O | 3.1 ± 0.3 |  |

**C=CNC(=O)/C(C)=N/C**

| product | reaction energy (kcal/mol) | kind |
|---|---|---|
| C=C/N=C([O-])\C(C)=[NH+]\C | 34.7 ± 0.6 | [1,4] hydrogen shift |
| C#C.C/N=C(\C)C(=N)O | 52.5 ± 0.6 | loss of acetylene |

**CCC(CC)C1CCO1**

| product | reaction energy (kcal/mol) | kind |
|---|---|---|
| C=CC(CC)CC.C=O | 12.8 ± 0.4 | retro-[2+2] cycloaddition |
| C=C.CCC(C=O)CC | 6.0 ± 0.4 | retro-[2+2] cycloaddition |
| CCC(=CCCO)CC | -10.2 ± 0.4 |  |
| CCC(/C=C/CO)CC | -6.7 ± 0.4 |  |

**C=C1BN=CC1.O/N=c1\ccnns1**

| product | reaction energy (kcal/mol) | kind |
|---|---|---|
| C=C1CC=[N+]2[BH-]1C1/C(=N\O)SN=NC12 | -5.8 ± 1.0 | [2+2] cycloaddition |
| B1N=CCC1CO/N=c1\ccnns1 | -14.6 ± 1.0 | addition |